[1,5] hydrogen shift, calculated barrier (electronic energies, gas phase; closed-shell steps only; machine-learned potential, ±0.03 eV)

barrier in eV
C[C@H]1C=C[C@@H](F)N=C1C=O → CC1C=CC(F)=N/C1=C/O: 3.83
COCO[N+](=O)/C=C\CN → COCON(O)/C=C\C=[NH2+]: 0.77
C=C=C(NC)SC=C → C=C=C([N-]C)/[S+]=C\C: 2.24
CC1(N=O)NC=NC1=O → CC1(N=O)N=CN=C1O: 4.81
C/N=C(\C=N)CN → C=N/C(=C\N)CN: 1.90
C/C=C(CC)\C(=C/C)CO → C=CC(CO)=C(CC)CC: 1.85